Calculated relative energies of isomers, kJ/mol (electronic energies, gas phase; best shapes found; ±3 kJ/mol)

isomer,energy
C/C=C1/N=CC(N)O1,0
CCC(=O)/N=C\C=N,11
C/C=C(O)/N=C\C=N,70

---

isomer,energy
C[C@]1(Cl)CCC=N[C@H]1C=O,0
C[C@]1(Cl)CC=CN[C@H]1C=O,6
C[C@]1(Cl)C[C@@H]2C=N[C@H]1[C@H]2O,9
C[C@]1(Cl)C=C[C@@H]2N[C@H]1CO2,24
CC(Cl)(C=C=O)CCC=N,69